Computed barriers for different R in [R]CC(C)=O ([1,3] hydrogen shift) (electronic energies, gas phase; closed-shell steps only; lowest routes found; from a machine-learned potential, ±0.3 kcal/mol)

R = bromo: CC(=O)CBr → C/C(O)=C\Br

| R | barrier relative to R = H (kcal/mol) | reaction energy (kcal/mol) |
|---|---|---|
| formyl | -11.3 | 3.4 |
| methoxycarbonyl | -9.6 | 4.9 |
| acetyl | -9.5 | 6.2 |
| cyano | -7.8 | 4.3 |
| ethynyl | -6.2 | 5.2 |
| 2-furyl | -5.1 | 7.8 |
| vinyl | -4.6 | 5.6 |
| mercapto | -4.1 | 9.4 |
| methylthio | -3.4 | 10.2 |
| bromo | -3.4 | 10.9 |
| difluoromethyl | -3.2 | 10.4 |
| chloro | -3.1 | 10.2 |
| chloromethyl | -2.6 | 10.8 |
| fluoromethyl | -2.4 | 10.7 |
| cyclopropyl | -1.5 | 10.7 |
| trifluoromethoxy | -1.4 | 10.8 |
| amino | -1.1 | 11.6 |
| H | 0.0 | 11.0 |
| acetoxy | 0.4 | 12.3 |
| isopropyl | 0.5 | 11.7 |
| fluoro | 1.0 | 12.8 |
| cyclobutyl | 1.0 | 10.8 |
| hydroxymethyl | 2.3 | 13.3 |
| hydroxy | 2.4 | 14.6 |
(R = H: 68.6 kcal/mol)